Calculated relative energies of isomers, kJ/mol (gas phase, electronic energies; best shapes found; machine-learned potential)

C=NSC(=O)N=C < O=C=NCCN=S < C=NC12OCN1S2
0, 1 ± 9, 148 ± 2

CC(=O)C(C)C#N < C/C(O)=C(\C)C#N < C/C(O)=C(/C)C#N < C=C(O)C(C)C#N < CC(=O)C(C)=C=N < [C-]#[N+]CCC(C)=O
0, 14 ± 2, 18 ± 2, 45 ± 2, 77 ± 2, 89 ± 2